Computed activation energies (gas phase, electronic energies; from a machine-learned potential)

CC(C[C:2](C)=[CH2:1])C(=[CH2:3])[SH:4]>>CC1C[C:2](C)([CH3:1])[CH2:3]C1=[S:4]
broken S4-H5; formed C1-H5, C2-C3
activation energy 151 ± 3 kJ/mol

CC(C[C:2](C)=[CH2:1])C(=[CH2:3])[SH:4]>>C[C@H]1C[C@@H:2](C)[CH2:1][CH2:3]C1=[S:4]
broken S4-H5; formed C1-C3, C2-H5
activation energy 180 ± 3 kJ/mol

C=C(C(C)C[C:2](C)=[CH2:1])[SH:3]>>C=C1C(C)C[C:2](C)([CH3:1])[S:3]1
broken S3-H4; formed C1-H4, C2-S3
activation energy 189 ± 3 kJ/mol

C=C(C)CC(C)C(=[CH2:1])[SH:2]>>C=C(C)CC(C)C([CH3:1])=[S:2]
broken S2-H3; formed C1-H3
activation energy 236 ± 3 kJ/mol

C=C(C)C[CH:1](C)C(=[CH2:2])[SH:3]>>C=C(C)C/[C:1](C)=C1/[CH2:2][S:3]1.[H:4][H:5]
broken C1-H4, S3-H5; formed C2-S3, H4-H5
activation energy 323 ± 9 kJ/mol

CC(C[C:2](C)=[CH2:1])C(S)=[CH2:3]>>CC1C[C:2](C)([CH3:1])[CH:3]=C1S
broken C3-H4; formed C1-H4, C2-C3
activation energy 377 ± 3 kJ/mol